Computed reactions and their energies (electronic energies, gas phase; reactants and products apart; machine-learned potential)

From Br.O=C(Cl)COc1ccccc1

| product | reaction energy (kcal/mol) | kind |
|---|---|---|
| Cl.O=C(Br)COc1ccccc1 | -2 ± 1 |  |
| O=C(Cl)COC1(Br)C=CC=CC1 | 13 ± 1 | addition |
| OC(Cl)(Br)COc1ccccc1 | -1 ± 1 | addition |
| O=C(Cl)CO[C@H]1C=CC=C[C@@H]1Br | 16 ± 1 | addition |


From C=C(C)P(C)C(C)(C)PO

| product | reaction energy (kcal/mol) | kind |
|---|---|---|
| CP1C(C)(C)P(O)C1(C)C | -13 ± 1 |  |
| CC1COPC(C)(C)P1C | -8 ± 1 |  |
| C=C(C)P(C)C(C)C.O=P | 27 ± 1 |  |
| C[C@H]1CC[C@](C)(PO)P1C | -16 ± 1 |  |
| CP1C(C)(C)CC1(C)PO | -3 ± 1 |  |


From CN1B2C(=O)C=CSC21C

| product | reaction energy (kcal/mol) | kind |
|---|---|---|
| C/N=[B-]1\C(=O)C=C[S+]=C1C | 9 ± 1 | ring opening |
| C/N=[B-]1/C(=O)C=C[S+]=C1C | 17 ± 2 | ring opening |
| CC1=[N+](C)[B-]12SC=CC2=O | -18 ± 1 | [1,2] shift of a group |
| C=C1SC=CC(O)=BN1C | 25 ± 1 |  |
| CN1B2C(O)=C=CSC21C | 34 ± 1 | [1,3] hydrogen shift |


From CCCC(=O)Cl.CNC

| product | reaction energy (kcal/mol) | kind |
|---|---|---|
| CC/C=C(\O)Cl.CNC | 19 ± 1 | hydrogen shift, carried by another molecule |
| CCCC(O)(Cl)N(C)C | -5 ± 1 | addition |
| CCCC(=O)NC.CCl | -14 ± 1 |  |
| CCC.CN(C)C(=O)Cl | -10 ± 1 |  |